Isomers by computed energy, kJ/mol (gas phase, electronic energies; best shapes found; ±2 kJ/mol)

CNC1C=C(C)CC1 < CC/C(C)=C/C=N/C < CCC(C)=C=CNC < C/C=C(C)/[C-]=C\[NH2+]C
0, 28, 107, 324

CC[C@@]1(Cl)CN(N)C[C@@H]1S < CC[C@](C)(Cl)[C@@H](S)CN=N < CCC(Cl)(C=S)CN(C)N
0, 28, 79